Calculated reaction energies (electronic energies, gas phase; products apart)

reactant: CC(/C=C\C(S)=[C:2](/C)Br)=[CH2:1]
product: CC1=CC=C(S)[C:2](C)(Br)[CH2:1]1
bonds: formed C1–C2
reaction energy: -25 ± 1 kcal/mol

reactant: C[C:2](/C=C\C([SH:3])=[C:4](/C)Br)=[CH2:1]
product: C[C:2]1([CH3:1])C=CC(=[S:3])[C:4]1(C)Br
bonds: broken S3–H5; formed C1–H5, C2–C4
reaction energy: -23 ± 1 kcal/mol

reactant: C[C:2](/C=C\C([SH:3])=[C:4](/C)Br)=[CH2:1]
product: C[C@H:2]1C=CC(=[S:3])[C@:4](C)(Br)[CH2:1]1
bonds: broken S3–H5; formed C1–C4, C2–H5
reaction energy: -27 ± 1 kcal/mol

reactant: ClC([O:3][NH:2]C=[CH2:1])=[O:4]
product: ClC(=[O:3])[O:4][CH2:1]C=[NH:2]
bonds: broken N2–O3; formed C1–O4
reaction energy: -37 ± 1 kcal/mol

reactant: O=[C:4]([O:3][NH:2]C=[CH2:1])[Cl:5]
product: C([CH2:1][Cl:5])=[NH:2].O=[C:4]=[O:3]
bonds: broken N2–O3, C4–Cl5; formed C1–Cl5
reaction energy: -54 ± 1 kcal/mol

reactant: ClC([O:3][NH:2]C=[CH2:1])=[O:4]
product: C1=[N:2][CH2:1]1.ClC(=[O:3])[OH:4]
bonds: broken N2–O3, N2–H5; formed C1–N2, O4–H5
reaction energy: 1 ± 1 kcal/mol

reactant: C=[CH:1][NH:2][O:3]C(Cl)=[O:4]
product: C=[C:1]=[NH:2].ClC(=[O:3])[OH:4]
bonds: broken C1–H5, N2–O3; formed O4–H5
reaction energy: -19 ± 1 kcal/mol

reactant: O=C(Cl)O[NH:2]C=[CH2:1]
product: O=C(Cl)O/[N:2]=C/[CH3:1]
bonds: broken N2–H3; formed C1–H3
reaction energy: -12 ± 1 kcal/mol

reactant: C[C@@H:2]1/C(=N\C#[CH:1])[C@H:3]1Cl
product: C[CH:2]1/C(=[CH:3]/Cl)N=C=[CH:1]1
bonds: broken C2–C3; formed C1–C2
reaction energy: 5 ± 2 kcal/mol

reactant: C#C/N=C1\[C@@H:1]([CH3:2])[C@@H:3]1Cl
product: C#C/N=C(\[CH:1]=[CH2:2])[CH2:3]Cl
bonds: broken C1–C3, C2–H4; formed C3–H4
reaction energy: -25 ± 1 kcal/mol

reactant: C[C@@H:2]1/C(=N\C#[CH:1])[C@H]1Cl
product: C[C:2]1=C(N=C=[CH2:1])C1Cl
bonds: broken C2–H3; formed C1–H3
reaction energy: -8 ± 1 kcal/mol

reactant: Cl[C@@H:4]1/C(=N/C#[CH:1])[C@H:2]1[CH3:3]
product: Cl/[CH:4]=C(/N=C=[CH2:1])[CH:2]=[CH2:3]
bonds: broken C2–C4, C3–H5; formed C1–H5
reaction energy: -33 ± 1 kcal/mol

reactant: C#C/N=C1\[C@@H:1](C)[C@@H:2]1[Cl:3]
product: C#C/N=C1[C:1](C)=[CH:2]\1.[ClH:3]
bonds: broken C1–H4, C2–Cl3; formed Cl3–H4
reaction energy: 18 ± 1 kcal/mol